Isomers by computed energy, kJ/mol (gas phase, no zero-point energy; best shapes found; from a machine-learned potential, ±2 kJ/mol)

C/C(O)=N/OC(C)N < CC(=O)NC(C)ON < C[C@H]1N[C@@](C)(O)NO1
0, 1, 30